Easiest reactions found, calculated (gas phase, electronic energies; reactants and products apart; closed-shell steps only)

reaction, barrier, reaction energy (kcal/mol)
C=C(C)N(C)C(C)C(C)C>>C=C(C)NC.C=CC(C)C  73.3 ± 0.7  17.8 ± 0.7
C=C(C)N(C)C(C)C(C)C>>CC/C(C)=N/C(C)C(C)C  83.4 ± 0.7  -12.0 ± 0.7
ClCCC1=CC1.S/C=C/CS>>S=CC(CS)C1(CCCl)CC1  15.9 ± 0.8  -48.3 ± 0.8
C=C(O)C(N)Cl>>C=C(O)C=N.Cl  22.5 ± 0.5  10.4 ± 0.4
C=C(O)C(N)Cl>>N[C@@H]1C[C@@]1(O)Cl  42.0 ± 0.4  15.5 ± 0.4
C=C(O)C(N)Cl>>CC(=O)C(N)Cl  65.0 ± 0.4  -11.3 ± 0.4
C=C(O)C(N)Cl>>C#CC(N)Cl.O  86.2 ± 0.4  34.5 ± 0.4
C=C(O)C(N)Cl>>C=C=O.NCCl  99.2 ± 0.4  17.1 ± 0.4
C=[N+]=[N-].c1cc[nH]c1>>C1=C[C@@H]2N=NC[C@@H]2N1  26.0 ± 0.6  -13.6 ± 0.6
C=[N+]=[N-].c1cc[nH]c1>>[N-]=NCC1C=CC=[NH+]1  26.3 ± 0.6  16.3 ± 2.1
C=[N+]=[N-].c1cc[nH]c1>>C1=C[C@@H]2CN=N[C@@H]2N1  26.4 ± 0.6  -16.2 ± 0.6
C=[N+]=[N-].c1cc[nH]c1>>N#N.[CH2-][NH+]1C=CC=C1  34.4 ± 0.6  22.0 ± 0.6
C=[N+]=[N-].c1cc[nH]c1>>C=[N+]1[N-][C@@H]2C=C[C@H]1N2  34.6 ± 0.6  24.4 ± 0.6
C=[N+]=[N-].c1cc[nH]c1>>C=NN1[C@@H]2C=CN[C@@H]21  35.6 ± 0.6  18.0 ± 0.6
C=[N+]=[N-].c1cc[nH]c1>>N=NCn1cccc1  47.2 ± 0.6  -11.9 ± 0.6
C=C(Br)C1=NC=COC1=C>>C=C=C(/N=C\C=O)C(=C)Br  41.4 ± 0.7  26.0 ± 0.8
C=C(Br)C1=NC=COC1=C>>C=C=C1N=CC(Br)OC1=C  55.9 ± 2.1  16.2 ± 0.7
C=C(Br)C1=NC=COC1=C>>C=C1OC2C=NC1=C(Br)C2  64.0 ± 0.7  44.3 ± 0.7
C=C(Br)C1=NC=COC1=C>>C=C(Br)C1=C2CC(C=N1)O2  66.8 ± 0.8  62.1 ± 0.7
C=C(Br)C1=NC=COC1=C>>C=C(Br)[C@@]12C[C@@]13O[C@H]3C=N2  68.0 ± 0.7  57.7 ± 0.7
C/C(S)=C/C#N>>CC(=S)C=C=N  39.0 ± 0.4  20.7 ± 0.4
C/C(S)=C/C#N>>C.N#CC=C=S  105.2 ± 0.4  28.0 ± 0.4
C=C=C(C)C(=C)C(C)Cl>>C=C1CC(C(C)Cl)=C1C  35.5 ± 0.6  -7.4 ± 0.6
C=C=C(C)C(=C)C(C)Cl>>C=C=C(C)C(=C)C=C.Cl  54.9 ± 0.7  19.0 ± 0.6
C=C=C(C)C(=C)C(C)Cl>>C=C=C(C)[C@@]1(C)C[C@@H]1Cl  75.0 ± 2.1  10.0 ± 0.6
C=C=C(C)C(=C)C(C)Cl>>C#CC(C)Cl.CC#CC  75.5 ± 0.6  39.8 ± 0.6
C=C=C(C)C(=C)C(C)Cl>>C#C/C(C)=C(/C)C(C)Cl  78.2 ± 0.6  -0.5 ± 0.6
C=C=C(C)C(=C)C(C)Cl>>C=C1C(C)=CCC1(C)Cl  104.1 ± 0.6  -33.0 ± 0.6
C[C@@H]1N=CC[C@H]1F>>CC1C=CC=N1.F  57.9 ± 0.5  9.8 ± 0.5
C[C@@H]1N=CC[C@H]1F>>CC1=CCC=N1.F  61.5 ± 0.5  8.7 ± 0.5
C[C@@H]1N=CC[C@H]1F>>C=CC(F)CC=N  71.8 ± 0.5  18.2 ± 0.5
C[C@@H]1N=CC[C@H]1F>>C[C@@H]1N[C]C[C@H]1F  78.5 ± 0.5  33.5 ± 0.5
C[C@@H]1N=CC[C@H]1F>>C.FC1C=CN=C1  84.4 ± 0.5  28.7 ± 0.5
C[C@@H]1N=CC[C@H]1F>>C[C@H]1C[C@H](F)C=N1  89.1 ± 0.6  2.2 ± 0.5
C[C@@H]1N=CC[C@H]1F>>C[C@H]1CC=N[C@@H]1F  90.5 ± 0.5  -0.8 ± 0.5
C[C@@H]1N=CC[C@H]1F>>C=C/N=C(/C)CF  97.7 ± 0.5  21.1 ± 0.5
C[C@@H]1N=CC[C@H]1F>>C/C=N/C=C\CF  101.7 ± 0.5  18.8 ± 0.5